Isomers, calculated energies in kJ/mol (electronic energies, gas phase; best shapes found)

| isomer | energy |
|---|---|
| CC1(C)CC=C[SiH2]S1 | 0 |
| C=C1CC(C)(C)S[SiH2]1 | 6 ± 2 |
| C#CCC(C)(C)S[SiH3] | 170 ± 2 |

| isomer | energy |
|---|---|
| C1NSNC12CO2 | 0 |
| SNCC1=NOC1 | 135 ± 2 |
| N=C(C[O-])C[NH+]=S | 156 ± 9 |
| C1NSC12CON2 | 186 ± 2 |
| [NH-]OCC1=[S+]NC1 | 347 ± 9 |

| isomer | energy |
|---|---|
| COC1CPC1 | 0 |
| C=C(CP)OC | 7 ± 2 |
| COC1(C)CP1 | 13 ± 2 |

| isomer | energy |
|---|---|
| CC1NCCCC1=O | 0 |
| CC1=C(O)CCCN1 | 34 ± 2 |
| C=NC(C)C(=O)CC | 62 ± 2 |
| C[C@@H]1N2CCC[C@]12O | 104 ± 2 |
| C=CCNC(C)C=O | 117 ± 2 |

| isomer | energy |
|---|---|
| C=N/C=C1\CCO1 | 0 |
| C1=NCC12CCO2 | 41 ± 2 |
| C=[NH+][CH-]C1=CCO1 | 127 ± 2 |

| isomer | energy |
|---|---|
| CC1=N[C@@H](C)[C@H](F)C[C@]1(N)O | 0 |
| CC1=[N+]([O-])[C@@H](C)[C@H](F)C[C@H]1N | 156 ± 3 |
| C[C@H]1C(=N)C[C@@H](F)[C@H](C)N1O | 160 ± 3 |
| CC1=C(N)C[C@@H](F)[C@H](C)N1O | 161 ± 3 |
| CC1=C(N)CC(F)C(C)[NH+]1[O-] | 236 ± 3 |